Dissociation: 5 computed examples (gas phase, no zero-point energy; products in contact; closed-shell steps only)

barrier, reaction energy in eV
C=CC(/C=C\[O-])OC | C=C/C=C/C=O.C[O-] | 1.30 ± 0.01 | 0.99 ± 0.01
CN[C@@H](C)S[C@@]1(F)CNN1 | C/C=[NH+]\C.FC1([S-])CNN1 | 1.31 ± 0.03 | 0.79 ± 0.03
CN(C)CONS | CN(C)C[O-].N=[SH+] | 1.87 ± 0.09 | 1.74 ± 0.09
CO[C@@H]1N(S)N[C@]1(C)CN | CO[C@@H]1N=[NH+][C@]1(C)CN.[SH-] | 1.87 ± 0.03 | 1.49 ± 0.03
CN[C@@H](C)S[C@@]1(F)CNN1 | CNC(C)[S-].FC1=[NH+]NC1 | 3.28 ± 0.09 | 3.20 ± 0.09